Hydrogen transfer between molecules, calculated (gas phase, no zero-point energy; relative to separate molecules; products in contact; from a machine-learned potential)

reaction energy, barrier in kJ/mol
CC(=O)OCN=C=N.NN | CC(=O)OCN=C=[N-].N[NH3+] | 27 ± 3 | 70 ± 3
CS.O=C1C=C(C(F)(F)F)C(=O)N1 | C[S-].O=C1C=C(C(F)(F)F)C(O)=[NH+]1 | 178 ± 9 | 183 ± 9
C=CC(S)=C=N.CN(S)CO | C=CC(=[SH+])C=N.CN([S-])CO | 18 ± 9 | 105 ± 9
CC(O)C(=O)S.OC1=[C-][O+]=C=C1P | CC(O)C(=O)[S-].OC1=C=[O+]C=C1P | -141 ± 9 | 3 ± 9
C=C(CC)NS.O=CC=C=S | CC/C(C)=[NH+]/S.O=CC#C[S-] | 46 ± 3 | 90 ± 3
Br.CC(=O)NC1=CC(=O)NC1=O | CC(=O)/[NH+]=C1\C=C(O)NC1=O.[Br-] | 86 ± 4 | 103 ± 4